Easiest reactions found, calculated (gas phase, no zero-point energy; relative to separate molecules; ±0.03 eV)

reaction, barrier, reaction energy (eV)
Br.C1=C(c2ccncc2)CC1 -> BrC1C=NC=CC1=C1CCC1 | 1.15 | 0.33
Br.C1=C(c2ccncc2)CC1 -> BrC1(c2ccncc2)CCC1 | 1.21 | -0.90
Br.C1=C(c2ccncc2)CC1 -> BrC1CC/C1=C1\C=CN=CC1 | 1.30 | 0.31
Br.C1=C(c2ccncc2)CC1 -> Br[C@H]1CC[C@@H]1c1ccncc1 | 1.50 | -0.95
Br.C1=C(c2ccncc2)CC1 -> BrC1(C2=CCC2)C=CN=CC1 | 1.69 | 0.62
Br.C1=C(c2ccncc2)CC1 -> Br[C@H]1C=NC=C[C@@H]1C1=CCC1 | 2.40 | 0.74
CCC1=CCC1.CNC -> CCC1(N(C)C)CCC1 | 2.01 | -0.98
CCC1=CCC1.CNC -> CC[C@H]1CC[C@@H]1N(C)C | 2.05 | -1.10